Lowest calculated barriers found (gas phase, no zero-point energy; reactants and products apart; closed-shell steps only; from a machine-learned potential)

{"reactant": "CCCC(S)C[SiH3]", "reactions_kcal_mol": [{"product": "CCC/C=C/[SiH3].S", "barrier": 63.7, "reaction_energy": 19.6, "error": 0.5, "type": "loss of hydrogen sulfide"}, {"product": "CCC/C=C\\[SiH3].S", "barrier": 67.4, "reaction_energy": 21.0, "error": 0.5, "type": "loss of hydrogen sulfide"}, {"product": "CCCC(C)S[SiH3]", "barrier": 71.8, "reaction_energy": -15.5, "error": 0.5}, {"product": "CCCC([SiH3])CS", "barrier": 75.9, "reaction_energy": 3.1, "error": 0.5}, {"product": "CCC.[SiH3]CC=S", "barrier": 77.3, "reaction_energy": 19.8, "error": 0.5}, {"product": "CCCC=S.C[SiH3]", "barrier": 78.0, "reaction_energy": 19.5, "error": 0.5}, {"product": "CCCC(=S)C[SiH3].[H][H]", "barrier": 78.1, "reaction_energy": 28.2, "error": 0.5, "type": "loss of hydrogen"}]}


{"reactant": "C=C1NC1SC.ClC1=C2[CH-][NH+]12", "reactions_kcal_mol": [{"product": "CS[C@@H]1N[C@@]1(C)C1=C(Cl)N=C1", "barrier": 8.4, "reaction_energy": -104.8, "error": 0.8}]}


{"reactant": "CC1=C(N)[C@@H](N)[C@H]1C", "reactions_kcal_mol": [{"product": "C/C=C(C)\\C(N)=C\\N", "barrier": 30.8, "reaction_energy": -5.2, "error": 0.6, "type": "ring opening"}, {"product": "C/C=C(C)/C(N)=C\\N", "barrier": 38.9, "reaction_energy": -2.8, "error": 0.6, "type": "ring opening"}, {"product": "C[C@@H]1[C@H](N)[C@]1(C)[C]N", "barrier": 56.9, "reaction_energy": 36.9, "error": 0.6, "type": "[1,2] shift of a group"}, {"product": "C[C@H]1[C@H](C)[C@@]2(N)N[C@@H]12", "barrier": 75.6, "reaction_energy": 15.3, "error": 0.6}]}


{"reactant": "O=NP12=C(O)C1O2.Oc1nc(O)c(F)o1", "reactions_kcal_mol": [{"product": "O=NP12=C(OC3(O)N=C(O)OC3F)C1O2", "barrier": 22.4, "reaction_energy": -31.4, "error": 2.3, "type": "addition"}]}


{"reactant": "C=C(C)PCBr.C=C(O)NNC", "reactions_kcal_mol": [{"product": "CNNC(=O)CCC(C)PCBr", "barrier": 22.5, "reaction_energy": -44.4, "error": 0.9, "type": "addition"}, {"product": "CNNC(=O)CC(C)(C)PCBr", "barrier": 25.1, "reaction_energy": -42.7, "error": 0.8, "type": "addition"}]}


{"reactant": "ClC(Cl)=C1CS1.NOC/C=N/S", "reactions_kcal_mol": [{"product": "NOC/C=[N+](/S)CC([S-])=C(Cl)Cl", "barrier": 20.7, "reaction_energy": 5.7, "error": 0.9}, {"product": "NOCC(NS)C(Cl)(Cl)C1=CS1", "barrier": 46.5, "reaction_energy": 7.4, "error": 0.8, "type": "addition"}]}